Partners for CSCN=C=S: lowest computed barriers found (electronic energies, gas phase; relative to separate molecules; closed-shell steps only)

| partner | products | barrier (kcal/mol) | reaction energy (kcal/mol) |
|---|---|---|---|
| hydrogen bromide | CSC/N=C(/S)Br | 24.1 ± 0.5 | -0.7 ± 0.6 |
| hydrogen chloride | CSCNC(=S)Cl | 28.4 ± 0.5 | -8.9 ± 0.5 |
| pyrrole | CS/C=N\C(=S)C1CC=CN1 | 40.5 ± 0.8 | 8.6 ± 0.8 |
| 2-methoxybutadiene | CO/C(C)=C/CCSCN=C=S | 53.9 ± 2.2 | -21.6 ± 0.8 |
| trimethylamine | CSC/N=C(/S)CN(C)C | 75.4 ± 0.8 | -4.3 ± 0.7 |
| trimethylphosphine | CSC/N=C(/S)CP(C)C | 76.3 ± 0.7 | -4.6 ± 0.7 |